Lowest calculated barriers found (gas phase, no zero-point energy; reactants and products apart; closed-shell steps only; machine-learned potential, ±0.03 eV)

reaction, reaction energy, barrier (eV)
NC=C=O.NCC(F)C=O >> NC[C@H](F)[C@H](O)NC=C=O  -0.72  1.33
NC=C=O.NCC(F)C=O >> NCC(=O)NCC(F)C=O  -2.10  1.39
NC=C=O.NCC(F)C=O >> NC[C@H](F)C(=O)[C@@H](N)C=O  -1.44  1.61
NC=C=O.NCC(F)C=O >> NC#CO[C@H](O)[C@@H](F)CN  0.60  1.68
NC=C=O.NCC(F)C=O >> NCC(=O)O/C=C(/F)CN  -1.43  1.70
CCSC1=NC(CF)CN1 >> C=C.FCC1CNC(=S)N1  0.62  1.95
CCSC1=NC(CF)CN1 >> CC[SH+]C1=NC(CF)C[N-]1  2.47  2.81
CCSC1=NC(CF)CN1 >> CCSC(=N)/N=C(\C)CF  0.48  3.46
CCSC1=NC(CF)CN1 >> CCSC1=NCC=N1.CF  0.92  3.68
CCSC1=NC(CF)CN1 >> CCSC1=NCC(CF)N1  0.06  3.84
CCSC1=NC(CF)CN1 >> CCSC(/N=C\CF)=N/C  1.04  4.72
CC(O)(C#CC(N)N)CO >> C=O.CC(O)=C=CC(N)N  0.80  2.07
CC(O)(C#CC(N)N)CO >> CC(O)(C#CC=N)CO.N  0.56  2.57
CC(O)(C#CC(N)N)CO >> C#CC(C)(O)CO.N=CN  0.43  2.61
CC(O)(C#CC(N)N)CO >> CC(=C=C(O)C(N)N)CO  -0.20  2.84
CC(O)(C#CC(N)N)CO >> C=C(C#CC(N)N)CO.O  0.62  3.09
CC(O)(C#CC(N)N)CO >> C/C(C#CC(N)N)=C\O.O  0.37  3.21
CC(O)(C#CC(N)N)CO >> CC1(O)CO/C1=C/C(N)N  -0.46  3.46
CC(O)(C#CC(N)N)CO >> C#CC(N)N.CC(=O)CO  0.53  3.48
C#C/C=C\F.FN1OSOC2=C1ON2 >> F[C@H]1C=C=C[C@]23NO[C@]12N(F)OSO3  -1.93  0.85
CC(C)[C@H]1[C@@H](C)[C@H]1N >> C/C=C(\CN)C(C)C  -0.22  2.86
CC(C)[C@H]1[C@@H](C)[C@H]1N >> CC(C)CC(C)C=N  -0.50  3.71
C=C1OC=C1Cl.NC1(F)NP1Cl >> CC1=C(Cl)[C@H](N2P(Cl)[C@]2(N)F)O1  -1.30  2.09
C=C1OC=C1Cl.NC1(F)NP1Cl >> NC1(F)N(CC2=C(Cl)CO2)P1Cl  -0.99  2.26
C=NC(O)CC(C)=N >> C=C(C)NC/N=C\O  0.03  1.77
C=NC(O)CC(C)=N >> C=N.CC(=N)CC=O  0.87  2.19
C=NC(O)CC(C)=N >> C=C1CC(O)N(C)N1  0.82  2.85
C=NC(O)CC(C)=N >> C=N/C=C/C(C)=N.O  0.69  3.14
C=NC(O)CC(C)=N >> C=NC=O.CC(C)=N  0.69  3.94
NP1C[C@H]2C=C[C@]1(CF)C2 >> FC[C@@]12C[C@H]3CP1N[C@H]3C2  0.06  3.17
NP1C[C@H]2C=C[C@]1(CF)C2 >> N=PC[C@H]1C=C[C@H](CF)C1  0.83  3.60
NP1C[C@H]2C=C[C@]1(CF)C2 >> C[C@H]1C=C[C@@](CF)(P=N)C1  0.78  3.64
C#CC/C(C)=C/CCF >> C=C1CC1(C)/C=C\CF  0.29  2.52
C#CC/C(C)=C/CCF >> C#C.C=C(C)/C=C\CF  1.18  3.94
CCCC1(Cl)CCCC1 >> CCC=C1CCCC1.Cl  0.89  2.02
CCCC1(Cl)CCCC1 >> CCC[C@H]1CCC[C@H]1Cl  0.07  2.72
C=CC(C)(C)N(C)C(C)C >> CC=C(C)C.CN=C(C)C  0.14  2.30
COC/C(F)=N\CN >> C=C(F)NCN.C=O  0.62  2.61